Computed reactant, transition state and product (gas phase, no zero-point energy; from a machine-learned potential, ±2 kJ/mol)

C=C(CC)N1C=C(C)CO1 → C=C=CC.CC1C=NOC1

23
reactant, positions in Å
C -2.9 -0.0 0.4
C -1.7 0.3 0.2
C -0.9 1.1 1.3
C -0.3 0.3 2.4
N -1.0 -0.2 -0.9
C 0.2 -1.0 -0.7
C 1.3 -0.5 -1.2
C 2.6 -1.2 -1.3
C 1.0 0.7 -2.0
O -0.4 1.0 -1.6
H -3.5 0.2 1.2
H -3.4 -0.6 -0.4
H -0.1 1.7 0.7
H -1.6 1.9 1.7
H -1.1 -0.2 3.0
H 0.3 -0.5 2.0
H 0.2 0.9 3.1
H 0.0 -1.9 -0.1
H 3.4 -0.5 -0.9
H 2.7 -2.1 -0.7
H 2.9 -1.4 -2.3
H 1.0 0.6 -3.0
H 1.6 1.6 -1.7

23
transition state, 258 kJ/mol above the reactant
C -3.0 -0.1 0.6
C -1.7 0.2 0.5
C -0.6 0.7 1.1
C 0.0 -0.0 2.3
N -1.2 -0.4 -1.4
C -0.1 -1.1 -1.1
C 1.0 -0.2 -1.0
C 2.4 -0.6 -0.8
C 0.6 1.0 -1.9
O -0.8 0.8 -1.9
H -3.6 0.2 1.4
H -3.5 -0.6 -0.2
H 0.4 0.3 0.2
H -0.5 1.8 1.1
H -0.6 0.1 3.2
H 0.1 -1.1 2.1
H 1.0 0.4 2.5
H -0.1 -2.1 -0.7
H 3.0 0.3 -0.3
H 2.5 -1.4 -0.2
H 2.9 -0.8 -1.8
H 1.0 0.9 -2.9
H 0.8 1.9 -1.5

23
product, 61 kJ/mol relative to the reactant
C -2.5 1.0 0.5
C -1.5 1.3 1.2
C -0.4 1.5 2.0
C 0.3 0.5 2.8
N -1.2 -1.5 -2.2
C -0.2 -1.8 -1.5
C 0.6 -0.7 -1.0
C 2.1 -0.9 -1.1
C 0.1 0.4 -1.9
O -1.2 -0.1 -2.4
H -3.5 1.1 0.9
H -2.4 0.7 -0.5
H 0.4 -0.5 0.0
H -0.0 2.5 2.0
H 0.3 0.8 3.9
H -0.1 -0.5 2.7
H 1.4 0.4 2.5
H -0.1 -2.8 -1.2
H 2.7 -0.1 -0.9
H 2.4 -1.8 -0.5
H 2.4 -1.2 -2.2
H 0.8 0.6 -2.8
H -0.1 1.4 -1.4

Bond lengths, start to saddle to product (Å; atoms in order): C2–N5 1.44, 2.08, 4.41; C3–H13 1.09, 1.40, 2.88; C7–H13 3.26, 1.39, 1.09


CCC(C(C)=O)C(C)=O → C=C=O.CC/C=C(\C)O (loss of ketene)

21
reactant, positions in Å
C -0.2 2.4 -0.6
C 0.3 1.0 -1.0
C 0.4 0.1 0.2
C -0.9 -0.2 0.9
C -2.1 -0.5 -0.1
O -1.0 -0.2 2.1
C 1.0 -1.2 -0.2
C 1.8 -2.0 0.9
O 0.8 -1.7 -1.3
H -0.2 3.1 -1.5
H 0.5 2.9 0.1
H -1.1 2.4 -0.2
H 1.3 1.1 -1.5
H -0.3 0.6 -1.8
H 1.0 0.6 1.0
H -2.9 -0.9 0.5
H -1.8 -1.1 -0.9
H -2.4 0.4 -0.5
H 1.3 -1.9 1.8
H 2.7 -1.4 1.0
H 2.0 -3.0 0.6

21
transition state, 228 kJ/mol above the reactant
C 0.1 2.4 -0.9
C 0.3 0.9 -1.1
C 0.4 0.1 0.2
C -0.8 -0.3 0.7
C -2.1 -0.2 0.1
O -0.7 -1.0 1.8
C 1.1 -1.5 -0.2
C 1.8 -1.9 0.9
O 0.8 -1.9 -1.3
H 0.0 3.0 -1.8
H 0.8 2.9 -0.2
H -0.9 2.6 -0.4
H 1.3 0.8 -1.6
H -0.4 0.5 -1.8
H 1.2 0.4 0.9
H -2.9 -0.5 0.8
H -2.1 -1.0 -0.7
H -2.3 0.7 -0.3
H 0.2 -1.4 1.9
H 2.2 -1.2 1.6
H 2.2 -2.9 0.9

21
product, 152 kJ/mol relative to the reactant
C 0.1 3.0 -0.3
C 0.2 1.5 -0.8
C 0.1 0.5 0.3
C -0.9 -0.3 0.5
C -2.1 -0.5 -0.3
O -0.9 -1.3 1.5
C 1.2 -2.7 -0.3
C 2.2 -2.5 0.5
O 0.4 -2.9 -1.1
H 0.2 3.7 -1.1
H 0.9 3.2 0.5
H -0.8 3.1 0.2
H 1.2 1.4 -1.3
H -0.6 1.4 -1.6
H 1.0 0.5 1.0
H -3.0 -0.4 0.4
H -2.1 -1.5 -0.8
H -2.2 0.3 -1.1
H 0.0 -1.3 1.9
H 2.6 -1.5 0.5
H 2.6 -3.3 1.1

Changing bonds at start, saddle and product (Å; atoms numbered as listed): C3–C7 1.53, 1.83, 3.46; C8–H19 1.09, 1.94, 2.84; O6–H19 2.83, 1.01, 0.96